Computed reactions and their energies (gas phase, no zero-point energy; reactants and products apart; ±2 kJ/mol)

product, reaction energy (kJ/mol)

From CC(=O)OC(F)(F)F.[SiH4]
CC=O.FC(F)(F)O[SiH3]	-87
CC(=O)[SiH3].OC(F)(F)F	+21

---

From O=CCC=O.[SiH4]
O=CCCO[SiH3]	-181  (addition)
O[C@H]1C[C@H]1O[SiH3]	-101